Calculated barriers (gas phase, electronic energies; from a machine-learned potential, ±0.5 kcal/mol)

reactant: F/C=[C:1]1/C(=[S:3])[O:2]1
product: F/C=[C:1]1\C(=[O:2])[S:3]1
bonds: broken C1-O2; formed C1-S3
barrier: 25.4 kcal/mol